Computed reactions, easiest found (electronic energies, gas phase; reactants and products apart; closed-shell steps only)

product, reaction energy, barrier (kJ/mol)

Start: CCON(C=O)CC
CC/N=C/O.CC=O	-75 ± 2	214 ± 2  (loss of acetaldehyde)
CC/N=C\O.CC=O	-60 ± 2	228 ± 2  (loss of acetaldehyde)
C=C.CCN(O)C=O	+81 ± 2	266 ± 2  (loss of ethylene)
CCN=C=O.CCO	-115 ± 2	286 ± 9  (loss of ethanol)
C/C=N\C=O.CCO	-45 ± 2	287 ± 2  (loss of ethanol)
C=C.CCONC=O	+110 ± 2	368 ± 2  (loss of ethylene)

---

Start: CC#CCC=N.[CH2-][S+](C)C
C/C(=[C-]/CC=N)C[S+](C)C	+12 ± 3	90 ± 3  (addition)